Calculated relative energies of isomers, kcal/mol (gas phase, electronic energies; best shapes found; from a machine-learned potential, ±0.6 kcal/mol)

C/C=C1\C(O)=C([SiH2]CO)C1C < CC=C=C(O)/C(=C/C)[SiH2]CO < C#C/C(O)=C(/[SiH2]CO)C(C)C
0.0, 11.1, 12.7

---

C/C=C/C(=C/N)CCl < C/C=C/C(C=N)CCl < C=C/C=C(\CN)CCl < C[C@@H]1C=C(CCl)[C@H]1N < C=C1[C@@H]([C@@H](C)Cl)[C@H]1N
0.0, 6.1, 7.9, 14.8, 25.5